Computed reactions and their energies (gas phase, no zero-point energy; products apart; closed-shell steps only)

reactant: CC/C(=C(\N)[CH2:2][NH2:3])[CH3:1]
product: CCC(C(N)=[CH2:2])=[CH2:1].[NH3:3]
bonds: broken C1-H4, C2-N3; formed N3-H4
reaction energy: 51 ± 2 kJ/mol

reactant: CC/[C:1](C)=[C:2](\N)C[NH2:3]
product: CC[C@@H:1](C)[C@@:2]1(N)C[NH:3]1
bonds: broken N3-H4; formed C1-H4, C2-N3
reaction energy: 48 ± 2 kJ/mol

reactant: CC/[C:1](C)=[C:2](\N)[CH2:3][NH2:4]
product: CC[C@H:1](C)[C@H:2](N)[CH:3]=[NH:4]
bonds: broken C3-H5, N4-H6; formed C1-H6, C2-H5
reaction energy: -1 ± 2 kJ/mol

reactant: C/C(=C(\CN)[NH2:3])[CH2:2][CH3:1]
product: CC(C(CN)=[NH:3])=[CH2:2].[CH4:1]
bonds: broken C1-C2, N3-H4; formed C1-H4
reaction energy: 61 ± 2 kJ/mol

reactant: CC/C(C)=[C:1](\N)[CH2:2][NH2:3]
product: CC/C(C)=[CH:1]\N.[CH2:2]=[NH:3]
bonds: broken C1-C2, N3-H4; formed C1-H4
reaction energy: 100 ± 2 kJ/mol

---

reactant: C[S:1][C:2](C)(CCO)[SH:3]
product: C[C:2](CCO)=[S:3].C[SH:1]
bonds: broken S1-C2, S3-H4; formed S1-H4
reaction energy: 64 ± 2 kJ/mol

reactant: CS[C:1](CCO)([CH3:2])[SH:3]
product: CS[C:1](CCO)=[CH2:2].[SH2:3]
bonds: broken C1-S3, C2-H4; formed S3-H4
reaction energy: 71 ± 2 kJ/mol

reactant: C[S:1][C:2](S)(CCO)[CH3:3]
product: C[SH:1].OCC[C:2](S)=[CH2:3]
bonds: broken S1-C2, C3-H4; formed S1-H4
reaction energy: 86 ± 2 kJ/mol

reactant: CSC(C)(S)[CH2:1][CH2:2][OH:3]
product: CSC(C)(S)[CH:1]=[CH2:2].[OH2:3]
bonds: broken C1-H4, C2-O3; formed O3-H4
reaction energy: 45 ± 2 kJ/mol

reactant: CS[C:1](C)([SH:2])[CH2:3]CO
product: CS[C:1](C)=[S:2].OC[CH3:3]
bonds: broken C1-C3, S2-H4; formed C3-H4
reaction energy: 37 ± 2 kJ/mol

---

reactant: O=[C:1]=C(F)[CH:2]1C[NH:3]1
product: O=[C:1]1C(F)=[CH:2]C[NH:3]1
bonds: broken C2-N3; formed C1-N3
reaction energy: -250 ± 2 kJ/mol

reactant: O=[C:1]=C(F)[CH:2]1N[CH2:3]1
product: O=[C:1]1C(F)=[CH:2]N[CH2:3]1
bonds: broken C2-C3; formed C1-C3
reaction energy: -187 ± 2 kJ/mol

reactant: O=[C:1]=[C:2](F)C1[CH2:3][NH:4]1
product: O=[C:1]1[C@@:2]2(F)[C@H]([CH2:3]2)[NH:4]1
bonds: broken C3-N4; formed C1-N4, C2-C3
reaction energy: -87 ± 2 kJ/mol

reactant: O=[C:1]=[C:2](F)C1C[NH:3]1
product: O=[CH:1][C@:2]1(F)[C@@H]2C[N:3]21
bonds: broken N3-H4; formed C1-H4, C2-N3
reaction energy: 16 ± 2 kJ/mol

reactant: O=[C:1]=C(F)C1N[CH2:2]1
product: [O-]/[CH:1]=C(\F)C1[NH+]=[CH:2]1
bonds: broken C2-H3; formed C1-H3
reaction energy: 160 ± 9 kJ/mol

reactant: O=[C:1]=[C:2](F)C1C[NH:3]1
product: O=[C:1]1[C@@H:2](F)[C@@H]2C[N:3]21
bonds: broken N3-H4; formed C1-N3, C2-H4
reaction energy: -53 ± 2 kJ/mol